Isomers, calculated energies in kcal/mol (gas phase, no zero-point energy; best shapes found; machine-learned potential, ±0.6 kcal/mol)

CN[C@](C)(C#N)[C@H](C)F  0.0
C/N=C(/C=N/C)C(C)F  17.1
C/N=C/C(=N\C)C(C)F  19.6
CN=C=C(NC)C(C)F  31.6
CNC1=[C-][NH+](C)CC1F  63.8

---

CC(C)B1CCCC1  0.0
C=CCCB(C)CC  14.4
C=C(BC(C)C)CC  21.3
C=CCCBC(C)C  26.0

---

C=C(CO/C(F)=N/O)/N=C\Cl  0.0
C[C@]1(/N=C\Cl)CO[C@@]1(F)N=O  13.7
C/C1=N/C(Cl)O/N=C(\F)OC1  17.5
C/C1=N\C(Cl)O/N=C(/F)OC1  18.2

---

C/C(=N/O)C(=O)O  0.0
CC(N=O)C(=O)O  16.9
CC(N=O)=C(O)O  22.7
CC1=NOC1(O)O  25.9

---

C=CCCCC(=N)NS  0.0
C=CCC/C=C(/N)NS  10.5
C=CCCCC1(N)NS1  11.4
C=CCC/C=C(/[NH3+])[N-]S  48.4

---

CO/C(CSC)=N/O  0.0
COC(CSC)N=O  23.0
COCCSCN=O  27.7
COC(/C=[S+]/C)N[O-]  47.1

---

CC(=O)OC/C=N/O  0.0
CC1(O)OCC=NO1  8.1
CC(=O)OC(C)N=O  10.1
CC(=O)OCCN=O  15.0
C=C(O)OCCN=O  42.3

---

OBCc1ccco1  0.0
OB/C=C1/C=CCO1  7.2
OB1CC12C=CCO2  44.3

---

NC1=NOCCCC1  0.0
C=CCC/C(N)=N\O  8.0
C[C@H]1CC[C@H](N=O)N1  15.5
C=CCCC(N)N=O  28.7

---

N[C@]1(Cl)CC=CC[C@@H]1O  0.0
O=CC1(Cl)CCCCN1  0.5
C=CCCC(N)(Cl)C=O  18.1
NC1(Cl)CC=CCOC1  21.0
C=CCC[C@]1(Cl)N[C@@H]1O  39.0